Isomers, calculated energies in eV (electronic energies, gas phase; best shapes found)

CCC1(C(C)C)CN=CC1=N < [C-]#[N+]CC(C=N)(CC)C(C)C < CCC(CN=C=C=N)C(C)C < CCC1(C(C)C)CN=C=C1N < CC[C@]1(C(C)C)C=N[C][C@H]1N
0.00, 1.00 ± 0.03, 2.25 ± 0.03, 2.52 ± 0.03, 3.23 ± 0.09